Calculated reaction path (gas phase, no zero-point energy; ±0.02 eV)

COC1(C)BC(O)=N1 → COC1=[N+]=C(O)[BH2-]C1

Start (Å)
C 0.85 -1.94 0.87
O -0.13 -0.94 1.06
C -0.05 0.11 0.13
C 1.17 0.97 0.34
B -0.72 -0.20 -1.27
C -1.50 1.08 -1.05
O -2.36 1.92 -1.60
N -1.31 0.91 0.23
H 0.88 -2.27 -0.17
H 1.85 -1.59 1.15
H 0.58 -2.77 1.51
H 1.17 1.80 -0.36
H 2.09 0.40 0.19
H 1.17 1.37 1.36
H -1.00 -1.21 -1.81
H -2.77 2.43 -0.90

Saddle point (Å), 1.59 eV above the start
C 0.92 -1.62 1.57
O -0.28 -0.95 1.24
C -0.25 -0.01 0.27
C 1.08 0.64 -0.01
B -0.90 -0.04 -2.08
C -1.51 0.99 -1.31
O -2.17 2.15 -1.52
N -1.43 0.46 -0.04
H 1.32 -2.15 0.70
H 1.68 -0.95 1.97
H 0.65 -2.35 2.33
H 0.94 1.47 -0.70
H 1.82 -0.03 -0.43
H 1.47 1.01 0.95
H -1.01 -1.07 -2.62
H -2.41 2.50 -0.66

Product (Å), -1.05 eV from the start
C 0.96 -1.35 2.02
O -0.24 -0.65 1.69
C -0.33 -0.10 0.50
C 0.73 -0.14 -0.54
B 0.08 0.81 -1.72
C -1.32 1.03 -1.00
O -2.35 1.67 -1.47
N -1.46 0.52 0.24
H 1.18 -2.11 1.27
H 1.80 -0.66 2.09
H 0.77 -1.81 2.98
H 0.63 1.89 -1.82
H 0.88 -1.18 -0.85
H 1.68 0.19 -0.12
H -0.06 0.29 -2.80
H -3.05 1.65 -0.80

Changing bonds at start, saddle and product (Å; atoms numbered as listed): C3–B5 1.59, 2.43, 2.43; C4–H12 1.09, 1.08, 2.40; C4–B5 2.74, 2.94, 1.64; B5–H12 2.90, 2.75, 1.21


C=C1NC1/C(O)=C/N → C=C(N)/C=C(\[O-])C=[NH2+]

Start (Å)
C 1.23 1.66 1.97
C 0.29 0.78 1.66
N -0.24 -0.47 1.99
C -0.70 0.25 0.74
C -0.26 -0.23 -0.58
O 1.08 -0.51 -0.74
C -1.09 -0.45 -1.60
N -0.67 -0.80 -2.88
H 1.89 1.49 2.82
H 1.33 2.57 1.41
H 0.39 -1.23 1.78
H -1.73 0.58 0.80
H 1.59 0.10 -0.19
H -2.15 -0.29 -1.46
H -1.30 -1.42 -3.37
H 0.27 -1.16 -2.90

Saddle point (Å), 1.04 eV above the start
C 1.17 1.26 1.83
C 0.15 0.33 1.75
N -0.02 -0.77 2.47
C -0.76 0.37 0.57
C -0.31 -0.07 -0.65
O 1.00 -0.42 -0.87
C -1.14 -0.23 -1.75
N -0.65 -0.61 -2.96
H 2.05 1.07 2.44
H 1.07 2.22 1.35
H 0.81 -0.94 3.04
H -1.79 0.66 0.66
H 1.51 -0.07 -0.12
H -2.19 -0.04 -1.67
H -1.28 -0.94 -3.67
H 0.30 -0.95 -2.99

Product (Å), -0.99 eV from the start
C 0.32 1.54 2.35
C 0.47 0.53 1.46
N 1.32 -0.55 1.65
C -0.30 0.53 0.24
C -0.14 -0.37 -0.81
O 0.69 -1.32 -0.95
C -1.06 -0.15 -1.90
N -0.93 -1.00 -2.89
H 0.89 1.58 3.27
H -0.39 2.33 2.16
H 2.09 -0.40 2.28
H -1.06 1.30 0.14
H 1.51 -1.08 0.82
H -1.81 0.62 -1.93
H -1.50 -0.99 -3.72
H -0.19 -1.68 -2.73

Changing bonds at start, saddle and product (Å; atoms numbered as listed): N3–C4 1.52, 2.33, 2.40; O6–H13 0.96, 0.97, 1.96; N3–H13 2.90, 3.09, 1.01